Calculated reactions, lowest barriers found (gas phase, electronic energies; relative to separate molecules; closed-shell steps only; from a machine-learned potential)

{"reactant": "CCC1C[SiH2]1.N#CN=C1C=C1", "reactions_kcal_mol": [{"product": "CC[C@H]1C[Si@@H]1N(C#N)C1=CC1", "reaction_energy": -35, "barrier": 28, "error": 1, "type": "addition"}, {"product": "CC[C@H]1C[Si@@H]1N=C=NC1C=C1", "reaction_energy": -38, "barrier": 34, "error": 1, "type": "addition"}, {"product": "CCC1CC2(C=C2)N=C=N[SiH2]1", "reaction_energy": -56, "barrier": 34, "error": 1}, {"product": "CC[C@H]1C[Si@@H]1N(C#N)C1C=C1", "reaction_energy": -36, "barrier": 37, "error": 1, "type": "addition"}]}

---

{"reactant": "CC1N(S)C1(C)C", "reactions_kcal_mol": [{"product": "C=C(C)C(C)NS", "reaction_energy": -8, "barrier": 56, "error": 1}, {"product": "C=CC(C)(C)NS", "reaction_energy": -8, "barrier": 59, "error": 1}]}

---

{"reactant": "C=CB(N)CC.P[C@H]1C[C@]12CO2", "reactions_kcal_mol": [{"product": "CCB(N)CC[C@]1(C=O)C[C@@H]1P", "reaction_energy": -59, "barrier": 63, "error": 2}, {"product": "CCB(N)CC[C@@H]1O[C@@]12C[C@@H]2P", "reaction_energy": -29, "barrier": 82, "error": 1, "type": "addition"}]}